[1,3] shift of a group, calculated barrier and reaction energy (gas phase, electronic energies; closed-shell steps only; machine-learned potential)

(barrier, reaction energy; kJ/mol)
C=NC(N)(Br)/C=C/S | NC(/C=C/S)=N\CBr | 38 ± 3 | -58 ± 2
S=C=NCBr | C=NC(=S)Br | 189 ± 1 | +73 ± 2
C=C(N=O)OC | C=C([O-])[N+](C)=O | 243 ± 9 | +27 ± 9
CC(C)CN=C=S | CC(C)CSC#N | 288 ± 2 | +17 ± 2
CC#CC(O)F | CC(O)=C=CF | 298 ± 2 | +22 ± 2